Computed reactant, transition state and product (gas phase, electronic energies; machine-learned potential, ±0.7 kcal/mol)

CO/C(=C/O)OC(C)CN → C=CCN.COC(=O)CO

Reactant (Å):
C -1.410 0.613 2.924
O -0.423 0.202 1.998
C -0.197 1.068 0.980
C -0.742 2.273 0.796
O -0.438 3.049 -0.295
O 0.738 0.622 0.104
C 0.514 -0.705 -0.422
C -0.808 -0.778 -1.153
C 1.704 -0.966 -1.322
N 1.652 -2.334 -1.832
H -1.510 -0.192 3.642
H -2.363 0.784 2.419
H -1.105 1.527 3.435
H -1.422 2.739 1.485
H 0.229 2.568 -0.795
H 0.530 -1.416 0.403
H -0.964 -1.786 -1.534
H -0.824 -0.074 -1.987
H -1.635 -0.541 -0.485
H 1.727 -0.200 -2.105
H 2.609 -0.854 -0.727
H 2.556 -2.611 -2.187
H 1.005 -2.405 -2.605

Transition state (Å), 38.3 kcal/mol above it:
C -1.530 0.431 3.067
O -0.308 0.011 2.477
C 0.134 0.720 1.411
C -0.674 1.650 0.735
O -0.084 2.368 -0.268
O 1.176 0.326 0.850
C 0.455 -1.029 -0.709
C -0.882 -0.622 -0.883
C 1.541 -0.640 -1.658
N 1.746 -1.742 -2.602
H -1.682 -0.209 3.929
H -2.363 0.307 2.373
H -1.474 1.470 3.390
H -1.560 2.113 1.138
H 0.791 1.967 -0.378
H 0.678 -1.848 -0.041
H -1.644 -1.319 -0.547
H -1.110 -0.132 -1.826
H -1.067 0.331 -0.079
H 1.279 0.311 -2.138
H 2.467 -0.493 -1.106
H 2.569 -1.572 -3.165
H 0.962 -1.814 -3.236

Product (Å), at -7.1 kcal/mol:
C -1.158 0.300 2.745
O 0.219 0.229 2.367
C 0.655 1.003 1.370
C -0.288 2.020 0.758
O 0.328 2.650 -0.325
O 1.792 0.910 0.985
C -0.179 -1.472 -0.861
C -1.397 -0.938 -0.946
C 1.003 -0.979 -1.633
N 1.522 -2.060 -2.473
H -1.260 -0.361 3.596
H -1.794 -0.048 1.934
H -1.437 1.311 3.039
H -0.559 2.746 1.533
H 1.242 2.337 -0.322
H -0.004 -2.335 -0.229
H -2.233 -1.342 -0.390
H -1.590 -0.090 -1.592
H -1.203 1.521 0.432
H 0.718 -0.078 -2.188
H 1.791 -0.695 -0.936
H 2.386 -1.776 -2.914
H 0.867 -2.271 -3.213

Bond lengths, start to saddle to product (Å; atoms in order): O6–C7 1.44, 2.19, 3.60; C8–H19 1.09, 1.26, 2.83; C4–H19 3.22, 1.60, 1.09